Isomers, calculated energies in kJ/mol (gas phase, no zero-point energy; best shapes found; ±3 kJ/mol)

| isomer | energy |
|---|---|
| CC(N)(CN)C1=CCN=C1 | 0 |
| C[C@@]1(N)CNCN[C@@H]2C=C21 | 198 |
| C=N[C@@H]1C=C1[C@](C)(N)CN | 212 |
| C[C@]1(CN)NCN[C@@H]2C=C21 | 225 |